Computed reactions and their energies (gas phase, no zero-point energy; products apart, ions in contact; closed-shell steps only; ±0.8 kcal/mol)

Reactions of C[Si](C)(C)COCOCC#N
* CC[Si](C)(C)OCOCC#N, ΔE = -35.2 kcal/mol
* COC[Si](C)(C)C.N#CC=O, ΔE = 18.1 kcal/mol
* C[Si](C)(C)COC1N[C]CO1, ΔE = 24.4 kcal/mol
* C[Si](C)(C)C/N=C1/COCO1, ΔE = -11.3 kcal/mol
* C[Si](C)(C)C1N[C]COCO1, ΔE = 34.1 kcal/mol
Reactions of COCOCOCCF
* C=COCOCOC.F, ΔE = 8.5 kcal/mol  (loss of hydrogen fluoride)
* COC.O=COCCF, ΔE = -5.2 kcal/mol
* COCOC.O=CCF, ΔE = 12.0 kcal/mol
* C=CF.COCOCO, ΔE = 12.6 kcal/mol
* COCOCOC(C)F, ΔE = -10.1 kcal/mol
Reactions of N#CCCOCOCC=O
* C=CO.N#CCCOC=O, ΔE = -5.1 kcal/mol
* N#CCCOCO/C=C/O, ΔE = 10.6 kcal/mol  ([1,3] hydrogen shift)
* C=O.N#CCCOCC=O, ΔE = 16.4 kcal/mol  (loss of formaldehyde)
Reactions of C[Si](C)(C)COCOCCCl
* C[Si](C)(C)C[O+]1CCOC1.[Cl-], ΔE = 35.2 kcal/mol  (loss of chloride)
* COC[Si](C)(C)C.O=CCCl, ΔE = 14.1 kcal/mol
* CC[Si](C)(C)OCOCCCl, ΔE = -33.5 kcal/mol
* C=CCl.C[Si](C)(C)COCO, ΔE = 17.6 kcal/mol
* CCCCl.C[Si]1(C)COCO1, ΔE = -23.1 kcal/mol
Reactions of CP(C)COCOCS(C)=O
* CP(C)COCO[CH-][S+](C)O, ΔE = 29.0 kcal/mol  ([1,3] hydrogen shift)
* [CH2-][S+](O)COCOCP(C)C, ΔE = 30.0 kcal/mol  ([1,3] hydrogen shift)
* C=S=O.COCOCP(C)C, ΔE = 17.0 kcal/mol
* COCS(C)=O.CP(C)C=O, ΔE = 12.9 kcal/mol
* CP1CCOC1.CS(=O)CO, ΔE = 0.3 kcal/mol
* CCS(=O)OCOCP(C)C, ΔE = -11.1 kcal/mol
Reactions of CC#CCOCOCc1ccc(F)cc1
* C=C=CC.O=COCc1ccc(F)cc1, ΔE = -10.0 kcal/mol
* C=C1C=CC(F)=CC1.CC#CCOC=O, ΔE = 21.1 kcal/mol
* C=C=C=C.OCOCc1ccc(F)cc1, ΔE = 24.8 kcal/mol